Calculated start, saddle point and product (gas phase, no zero-point energy; ±0.8 kcal/mol)

N#CCCCCOS(=O)(=O)O → N#CCCCCO.O=S(=O)=O

Reactant (Å):
C 1.26 -0.75 0.23
C 0.11 0.23 0.10
C 0.26 1.07 -1.15
C -0.95 1.99 -1.32
O 1.24 -1.48 1.48
S 0.14 -2.56 1.70
O -0.32 -3.03 0.45
O 0.62 -3.42 2.71
O -1.06 -1.72 2.31
C -0.83 2.85 -2.50
N -0.71 3.51 -3.44
H 1.26 -1.47 -0.59
H 2.22 -0.24 0.25
H -0.83 -0.32 0.07
H 0.09 0.87 0.99
H 0.34 0.43 -2.03
H 1.17 1.67 -1.10
H -1.07 2.63 -0.45
H -1.86 1.41 -1.42
H -0.95 -1.71 3.27

Transition state (Å), 37.2 kcal/mol above it:
C 1.16 -0.61 0.51
C -0.02 0.28 0.20
C 0.23 1.08 -1.07
C -0.97 1.95 -1.42
O 0.97 -1.35 1.74
S -0.05 -2.82 1.68
O -0.55 -2.89 0.36
O 0.72 -3.88 2.21
O -0.90 -2.07 2.66
C -0.74 2.74 -2.63
N -0.52 3.35 -3.59
H 1.33 -1.34 -0.28
H 2.07 -0.03 0.67
H -0.91 -0.33 0.09
H -0.19 0.97 1.04
H 0.43 0.40 -1.90
H 1.11 1.71 -0.96
H -1.20 2.63 -0.61
H -1.86 1.33 -1.58
H -0.01 -1.18 2.44

Product (Å), at +15.0 kcal/mol:
C 1.19 -0.54 0.56
C -0.02 0.31 0.21
C 0.21 1.07 -1.08
C -1.00 1.91 -1.46
O 1.01 -1.28 1.78
S -0.28 -2.99 1.72
O -0.61 -2.86 0.35
O 0.71 -3.92 2.11
O -1.16 -2.45 2.69
C -0.77 2.69 -2.67
N -0.55 3.30 -3.63
H 1.38 -1.29 -0.20
H 2.08 0.08 0.69
H -0.89 -0.34 0.13
H -0.21 1.02 1.02
H 0.42 0.37 -1.89
H 1.09 1.72 -0.99
H -1.25 2.60 -0.65
H -1.87 1.28 -1.62
H 0.61 -0.71 2.45

Changing bonds at start, saddle and product (Å; atoms numbered as listed): O5-S6 1.56, 1.78, 2.14; O9-H20 0.97, 1.28, 2.49; O5-H20 2.84, 1.21, 0.96